Loss of hydrogen fluoride, calculated (gas phase, no zero-point energy; products apart; closed-shell steps only; from a machine-learned potential, ±3 kJ/mol)

barrier, reaction energy in kJ/mol
NOC(CF)CF | C=C(CF)ON.F | 275 | 39
CNC[C@@H]1PNC[C@H]1F | CNCC1C=CNP1.F | 275 | 39
CPC(O)(F)C(=O)CO | C/P=C(\O)C(=O)CO.F | 188 | 19
CC1(F)N=C(O)CN1 | Cc1nc(O)c[nH]1.F | 145 | 11